Computed reactions, easiest found (gas phase, electronic energies; products apart; closed-shell steps only)

C=C1OB(C)CC1(C)C

| product | barrier (kcal/mol) | reaction energy (kcal/mol) |
|---|---|---|
| C.C=C1CB(C)OC1=C | 79.4 ± 2.1 | +20.5 ± 0.6 |
| C[B-]1=CC(C)(C)C(C)=[O+]1 | 84.2 ± 0.6 | +39.0 ± 0.6 |
| C#CC(C)(C)CB(C)O | 85.8 ± 0.6 | +23.6 ± 0.6 |
| C#COB(C)CC(C)C | 109.4 ± 2.1 | +46.7 ± 0.6 |


C#CC(=C)/C=C/Cc1ccccc1

| product | barrier (kcal/mol) | reaction energy (kcal/mol) |
|---|---|---|
| C#CC(=C)/C=C/C=C1/C=CC=CC1 | 98.0 ± 0.6 | +23.9 ± 0.5 |